Computed reactions, easiest found (gas phase, no zero-point energy; relative to separate molecules; products apart, ions in contact; machine-learned potential)

Start: Cl/C=C/C1CC1.O=C1C[C@@H]2S[C@H]12

| product | barrier (kJ/mol) | reaction energy (kJ/mol) | kind |
|---|---|---|---|
| O[C@@]1([C@H](Cl)C=C2CC2)C[C@@H]2S[C@@H]21 | 190 ± 4 | -26 ± 4 | addition |
| O[C@@]1([C@@H](Cl)C=C2CC2)C[C@@H]2S[C@@H]21 | 206 ± 4 | -28 ± 4 | addition |

Start: CC(=N)N=S.CONC(N)Br

| product | barrier (kJ/mol) | reaction energy (kJ/mol) | kind |
|---|---|---|---|
| CONC(Br)NS/N=C(/C)N | 0 ± 3 | -162 ± 3 | addition |

Start: C/C(O)=C/N=C=O

| product | barrier (kJ/mol) | reaction energy (kJ/mol) | kind |
|---|---|---|---|
| CC(=O)C1NC1=O | 188 ± 2 | 113 ± 2 |  |
| CC(=O)/C=N\C=O | 222 ± 2 | 65 ± 2 | [1,5] hydrogen shift |
| CC1(O)C=NC1=O | 261 ± 2 | 114 ± 2 | ring closure (ring of 4) |
| CC1C=NC(=O)O1 | 291 ± 2 | -24 ± 2 |  |
| C=C(O)/C=N\C=O | 346 ± 2 | 86 ± 2 | [1,5] hydrogen shift |
| C=C(O)C1N=C1O | 358 ± 2 | 196 ± 2 |  |
| C.O=C=CN=C=O | 411 ± 2 | 119 ± 2 | loss of methane |

Start: C#CC(S)C=C.NC(Cl)C(=O)O

| product | barrier (kJ/mol) | reaction energy (kJ/mol) | kind |
|---|---|---|---|
| C#CC1[SH+]C1C.NC(Cl)C(=O)[O-] | 167 ± 4 | 127 ± 4 |  |
| C=C[C@@H](S)/C=C/OC(=O)[C@H](N)Cl | 230 ± 4 | -104 ± 4 | addition |
| C#C/C(S)=C\CO[C@@H](O)[C@H](N)Cl | 234 ± 4 | 36 ± 4 | addition |
| C=CC(S)=C=CO[C@@H](O)[C@H](N)Cl | 255 ± 4 | 18 ± 4 | addition |

Start: CC1(/C=C\C=S)CCN1

| product | barrier (kJ/mol) | reaction energy (kJ/mol) | kind |
|---|---|---|---|
| C[C@@]12CCN1[C@H]2/C=C\S | 119 ± 3 | 40 ± 3 |  |
| CC1(/[C-]=C\C=S)CC[NH2+]1 | 254 ± 3 | 235 ± 3 | [1,3] hydrogen shift |
| CCN/C(C)=C/C=C=S | 271 ± 3 | -34 ± 3 |  |
| C/C1=C\C=C/SCCN1 | 276 ± 3 | 191 ± 3 | [1,5] shift of a group |

Start: NC(Cl)SC1CC1

| product | barrier (kJ/mol) | reaction energy (kJ/mol) | kind |
|---|---|---|---|
| Cl.N=CSC1CC1 | 99 ± 2 | 49 ± 2 | loss of hydrogen chloride |
| N=C[SH+]C1CC1.[Cl-] | 271 ± 2 | 178 ± 2 | loss of chloride |
| [S-]C(Cl)[NH2+]C1CC1 | 320 ± 2 | 107 ± 2 | [1,3] shift of a group |

Start: C=CC(NC)C(=O)CS

| product | barrier (kJ/mol) | reaction energy (kJ/mol) | kind |
|---|---|---|---|
| C/C=C/C(=O)CS.C=N | 202 ± 3 | 49 ± 3 |  |
| C=C[C@@]1(NC)O[C@@H]1CS | 202 ± 3 | 71 ± 3 |  |
| CN[C@@H]1C(=O)CS[C@H]1C | 207 ± 9 | -92 ± 3 |  |
| C=C/C(NC)=C(\O)CS | 291 ± 3 | 23 ± 3 | [1,3] hydrogen shift |
| C#C.CN/C=C(\O)CS | 326 ± 3 | 185 ± 3 | loss of acetylene |
| C=CC(C=O)NC.C=S | 492 ± 3 | 133 ± 3 |  |

Start: N#CC1(C#N)N=C=CC(N)=N1

| product | barrier (kJ/mol) | reaction energy (kJ/mol) | kind |
|---|---|---|---|
| N#C/C=C(/N)N=C(C#N)C#N | 16 ± 3 | -159 ± 3 | ring opening |
| C#CN=C(C#N)C#N.N#CN | 167 ± 3 | 54 ± 3 | retro-[4+2] cycloaddition |
| N#CC1(C#N)N=C=CC(=N)N1 | 208 ± 3 | 25 ± 3 | [1,3] hydrogen shift |